Computed reactant, transition state and product (gas phase, electronic energies; ±3 kJ/mol)

CN=C=CC(=O)/C=C/N(C)O → C=N/C=C/C(=O)C=C=NC.O (loss of water)

Start (Å)
C 0.90 3.52 -0.51
N 1.57 2.37 -1.09
C 2.07 1.48 -0.45
C 2.62 0.44 0.17
C 1.85 -0.77 0.52
O 2.40 -1.68 1.13
C 0.44 -0.82 0.10
C -0.30 -1.88 0.49
N -1.60 -2.14 0.11
C -2.43 -1.03 -0.33
O -2.28 -2.86 1.14
H -0.13 3.54 -0.88
H 1.39 4.43 -0.86
H 0.90 3.49 0.58
H 3.66 0.47 0.45
H 0.04 -0.02 -0.50
H 0.14 -2.64 1.11
H -2.53 -0.27 0.45
H -1.96 -0.59 -1.21
H -3.40 -1.41 -0.61
H -2.53 -3.68 0.70

Saddle point (Å), 259 kJ/mol above the start
C 1.03 3.42 -1.01
N 1.63 2.18 -1.48
C 2.13 1.33 -0.79
C 2.68 0.33 -0.10
C 1.90 -0.81 0.39
O 2.43 -1.68 1.06
C 0.46 -0.84 0.06
C -0.31 -1.85 0.52
N -1.60 -2.06 0.09
C -2.44 -0.99 -0.10
O -2.48 -2.31 1.92
H -0.02 3.40 -1.27
H 1.50 4.24 -1.54
H 1.15 3.55 0.06
H 3.74 0.35 0.11
H 0.05 -0.10 -0.61
H 0.12 -2.62 1.15
H -2.95 -1.33 1.01
H -2.02 0.01 0.03
H -3.17 -1.13 -0.88
H -3.02 -3.12 1.91

Product (Å), -106 kJ/mol from the start
C 1.30 3.21 -1.78
N 1.79 1.85 -1.95
C 2.28 1.17 -1.08
C 2.83 0.36 -0.19
C 2.03 -0.55 0.65
O 2.57 -1.23 1.51
C 0.57 -0.59 0.41
C -0.22 -1.31 1.22
N -1.59 -1.47 1.04
C -2.34 -0.45 1.00
O -3.91 -3.12 0.51
H 0.26 3.24 -2.10
H 1.87 3.86 -2.43
H 1.38 3.55 -0.75
H 3.90 0.36 -0.04
H 0.15 -0.06 -0.44
H 0.22 -1.88 2.03
H -2.99 -2.90 0.69
H -1.96 0.56 1.16
H -3.40 -0.59 0.80
H -3.91 -4.05 0.27

Changing bonds at start, saddle and product (Å; atoms numbered as listed): N9–O11 1.42, 2.04, 2.89; C10–H18 1.09, 1.27, 2.56; O11–H18 2.69, 1.41, 0.97


CO[C@@H]1[C@@H](C)CN[C@H]1C → CO[C@@H]1[C-](C)C[NH2+][C@H]1C (hydrogen shift)

Start (Å)
C -0.17 2.66 0.71
O 0.77 1.62 0.56
C 0.16 0.38 0.28
C 1.21 -0.72 0.37
C 1.43 -1.23 1.78
C 0.68 -1.75 -0.62
N 0.25 -0.90 -1.73
C -0.43 0.27 -1.15
C -1.95 0.13 -1.14
H -0.72 2.85 -0.21
H 0.39 3.56 0.98
H -0.89 2.43 1.51
H -0.64 0.20 1.01
H 2.13 -0.30 -0.03
H 0.52 -1.65 2.19
H 2.20 -2.00 1.80
H 1.75 -0.42 2.43
H 1.44 -2.45 -0.94
H -0.14 -2.32 -0.16
H -0.35 -1.39 -2.38
H -0.15 1.16 -1.71
H -2.33 0.03 -2.16
H -2.42 1.00 -0.69
H -2.25 -0.75 -0.57

Saddle point (Å), 312 kJ/mol above the start
C -0.22 2.63 0.90
O 0.73 1.62 0.67
C 0.13 0.37 0.37
C 1.14 -0.74 0.43
C 1.59 -1.14 1.81
C 0.53 -1.78 -0.48
N 0.43 -0.82 -1.62
C -0.41 0.29 -1.09
C -1.89 0.01 -1.22
H -0.83 2.83 0.01
H 0.32 3.54 1.16
H -0.89 2.37 1.73
H -0.73 0.24 1.07
H 1.46 -0.43 -1.23
H 0.76 -1.48 2.45
H 2.32 -1.95 1.77
H 2.06 -0.30 2.31
H 1.21 -2.59 -0.75
H -0.46 -2.19 -0.26
H 0.20 -1.14 -2.55
H -0.14 1.20 -1.62
H -2.20 -0.09 -2.26
H -2.45 0.84 -0.78
H -2.18 -0.89 -0.68

Product (Å), 291 kJ/mol from the start
C -0.19 2.66 0.92
O 0.76 1.65 0.68
C 0.16 0.39 0.40
C 1.14 -0.73 0.50
C 1.43 -1.22 1.89
C 0.66 -1.73 -0.47
N 0.45 -0.82 -1.65
C -0.35 0.32 -1.06
C -1.83 0.03 -1.21
H -0.80 2.87 0.04
H 0.37 3.57 1.17
H -0.85 2.41 1.75
H -0.73 0.31 1.07
H 1.38 -0.46 -1.86
H 0.53 -1.58 2.43
H 2.14 -2.04 1.88
H 1.86 -0.42 2.50
H 1.39 -2.51 -0.73
H -0.32 -2.24 -0.34
H -0.00 -1.23 -2.46
H -0.08 1.23 -1.60
H -2.13 -0.05 -2.26
H -2.39 0.86 -0.77
H -2.12 -0.88 -0.69

Bond lengths, start to saddle to product (Å; atoms in order): C4–H14 1.09, 1.72, 2.39; N7–H14 2.60, 1.16, 1.02